Loss of formic acid, calculated (gas phase, electronic energies; closed-shell steps only; machine-learned potential, ±0.02 eV)

barrier in eV
O=[N+](CCl)OCO → O=CO.[OH+]=NCCl: 2.11
CCC(F)OC=O → C/C=C\F.O=CO: 2.42
CCC(F)OC=O → C/C=C/F.O=CO: 2.44
C=CC(CCC)OC=O → C=C/C=C/CC.O=CO: 2.60
C=CC(CCC)OC=O → C=C=CCCC.O=CO: 2.78
CCSCCC(O)O → CCSCC.O=CO: 3.66